Computed activation energies (gas phase, electronic energies; relative to separate molecules; closed-shell steps only)

# CC(C)C1N=NCO1
- C=O.CC(C)C=[N+]=[N-]: barrier 1.82 ± 0.03 eV  (retro-[3+2] cycloaddition)
- CC(C)C=O.[CH2-][N+]#N: barrier 1.91 ± 0.02 eV  (retro-[3+2] cycloaddition)
- C1=NNCO1.C=CC: barrier 2.57 ± 0.03 eV  (loss of propene)
- CC(C)C1=[NH+][N-]CO1: barrier 2.68 ± 0.03 eV  ([1,2] hydrogen shift)
- CC(C)C1[N-][NH+]=CO1: barrier 2.70 ± 0.03 eV  ([1,2] hydrogen shift)

# C=CB(C)[C@H]1C[C@@H](CO)O1
- C=CB(C)C(O)C/C=C\O: barrier 3.02 ± 0.03 eV
- CB1CC[C@@H](O)[C@@H]2C[C@H]1O2: barrier 3.46 ± 0.03 eV
- C=CB(C)C1CC(=C)O1.O: barrier 3.47 ± 0.03 eV  (loss of water)
- C=CB(C)C1CCO1.C=O: barrier 4.23 ± 0.03 eV  (loss of formaldehyde)

# C=CCN(C)N=C
- C=CCC/N=N/C: barrier 1.50 ± 0.02 eV  ([3,3] sigmatropic shift)
- C=CCC/N=N\C: barrier 1.73 ± 0.02 eV  ([3,3] sigmatropic shift)
- C/N=N/C.C=C=C: barrier 2.89 ± 0.02 eV

# C=C1OC=C1Cl.C=C=C(O)OC
- C=C(C(=O)OC)[C@@H]1OC(=C)[C@H]1Cl: barrier 0.39 ± 0.04 eV  (addition)
- C=C(CC1=C(Cl)[CH-][OH+]1)C(=O)OC: barrier 0.65 ± 0.04 eV  (addition)

# CN1CNOC1F
- CN(C=N)C(O)F: barrier 2.54 ± 0.09 eV
- C=NOC(F)NC: barrier 2.64 ± 0.02 eV

# CC(O)Br.CCC(=N)[SiH3]
- CC(Br)O[SiH3].CCC=N: barrier 2.00 ± 0.03 eV

# BC(O)(CO)P1CC1
- OCC1(P2CC2)[BH2-][OH+]1: barrier 0.22 ± 0.02 eV  (ring closure (ring of 3))
- B=C(CO)P1CC1.O: barrier 3.66 ± 0.02 eV  (loss of water)

# CCN(C#[NH+])[N+](=O)[O-]
- CCN1C(=N)O[N+]1=O: barrier 0.55 ± 0.02 eV  (ring closure (ring of 4))
- C/C=N/C#[NH+].O=NO: barrier 1.64 ± 0.03 eV
- CCNC#N.O=[N+]=O: barrier 3.84 ± 0.02 eV

# O=C=NC1=CNCCC1=O
- O=C1CCNC2C(=O)N=C12: barrier 2.50 ± 0.03 eV  (ring closure (ring of 4))
- [O-]c1nc2c(o1)=CC[NH2+]C=2: barrier 2.67 ± 0.03 eV
- C=C.N=CC(=C=O)N=C=O: barrier 3.41 ± 0.03 eV  (retro-[4+2] cycloaddition)
- O=C=NC1C=[NH+]CC=C1[O-]: barrier 3.67 ± 0.03 eV  (hydrogen shift)
- O=c1[nH]c2c(o1)=CCNC=2: barrier 5.05 ± 0.03 eV

# C=CSC1(C)C/C1=C\C
- CC1=C(C(C)CC=S)C1: barrier 1.65 ± 0.03 eV  ([3,3] sigmatropic shift)
- C[C@H]1CCS[C@@]2(C)C=C12: barrier 2.00 ± 0.03 eV
- C[C@H]1C2=C[C@@]2(C)S[C@H]1C: barrier 2.17 ± 0.03 eV
- CC=C=C(C)CCC=S: barrier 2.36 ± 0.03 eV
- C/C=C1C=C\1C.CC=S: barrier 2.48 ± 0.03 eV
- C=C1C/C1=C\C.CC=S: barrier 2.49 ± 0.03 eV
- C=C=S.CCC1=C(C)C1: barrier 2.50 ± 0.03 eV

# CCP(Cl)[C@]1(S)C(=O)C[C@@H]1Cl
- C=C=O.CCP(Cl)/C(S)=C\Cl: barrier 2.56 ± 0.04 eV  (retro-[2+2] cycloaddition)
- CCP(Cl)[C@]1([C@H](C)Cl)SC1=O: barrier 2.68 ± 0.03 eV
- CCP(Cl)C1(S)C=CC1=O.Cl: barrier 2.72 ± 0.03 eV  (loss of hydrogen chloride)

# C[C@]1(O)OCC[C@H]1CO
- CC(=O)C(CO)CCO: barrier 1.70 ± 0.02 eV
- C=C1OCCC1CO.O: barrier 2.36 ± 0.02 eV  (loss of water)
- C=C(O)C(CO)CCO: barrier 3.03 ± 0.02 eV
- C=C1CCOC1(C)O.O: barrier 3.24 ± 0.02 eV  (loss of water)
- CC(=O)OCCCCO: barrier 3.62 ± 0.02 eV
- C/C(O)=C(\CO)CCO: barrier 3.66 ± 0.02 eV